Easiest reactions found, calculated (gas phase, no zero-point energy; relative to separate molecules; ±0.8 kcal/mol)

reaction, reaction energy, barrier (kcal/mol)
CC(=O)OCF.Oc1ccccc1 >> CC(O)(OCF)Oc1ccccc1  +2.5  36.1
CC(=O)OCF.Oc1ccccc1 >> C[C@]1(OCF)O[C@H]2C=C[C@@H]1C=C2O  +37.0  57.1
CC(=O)OCF.Oc1ccccc1 >> CC(=O)OC(F)C1(O)C=CCC=C1  +10.6  68.1
CC(=O)OCF.Oc1ccccc1 >> C[C@H](OCF)O[C@H]1C=CC=CC1=O  +32.9  74.1
CC(=O)OCF.Oc1ccccc1 >> O=C(CC1C=CCC=C1O)OCF  +11.1  76.2
O=CCF.Oc1ccccc1 >> O=C1C=CC=C[C@H]1[C@@H](O)CF  -1.0  21.7
O=CCF.Oc1ccccc1 >> OC1=C[C@H]2C=C[C@@H]1[C@@H](CF)O2  +17.9  39.0
O=CCF.Oc1ccccc1 >> OC1=C[C@H]2C=C[C@@H]1O[C@H]2CF  +20.5  43.8
O=CCF.Oc1ccccc1 >> OC1(O/C=C/F)C=CC=CC1  +24.1  54.4
O=CCF.Oc1ccccc1 >> OC1=CC=CC(O/C=C\F)C1  +25.9  54.9
O=CCF.Oc1ccccc1 >> O=C1C=CC=CC1OCCF  +14.7  58.2
O=CCF.Oc1ccccc1 >> O=C[C@H](F)[C@@H]1C=C[C@@H](O)C=C1  +12.6  74.6
C=CCCF.Oc1ccccc1 >> O=C1C=CC=CC1CCCCF  -5.8  35.1
C=CCCF.Oc1ccccc1 >> OC1=C[C@H]2C=C[C@@H]1C[C@@H]2CCF  +1.8  36.8
C=CCCF.Oc1ccccc1 >> C=CC[C@H](F)[C@@H]1C=CCC=C1O  +7.3  83.0
C=CCCF.Oc1ccccc1 >> C=CC[C@H](F)[C@@H]1C=CCC(O)=C1  +7.4  83.2